[1,2] shift of a group, calculated barrier and reaction energy (gas phase, no zero-point energy; closed-shell steps only; machine-learned potential)

(barrier, reaction energy; kJ/mol)
CNN1CNNSC1 → CNN1CNS(=N)C1: 230 ± 9, 28 ± 2
CC1=CC2OC1=C2O → CC1=C[C@@H]2O[C@]12[C]O: 55 ± 1, -16 ± 1
COC1(C=N)C=CC(=[N+]([O-])[O-])C=C1 → COC1C=C([N+](=O)[O-])C=C/C1=C\[NH-]: 85 ± 4, 32 ± 4
COC/[O+]=C(/C)C(C)=N → C[C]N/C(C)=[O+]\COC: 189 ± 3, 142 ± 3
O=[N+]([O-])C1COO1 → O=NOC1COO1: 223 ± 2, -23 ± 2
CCCC1=C(C)N(O)SC1 → CCCC1=C(C)N=S(O)C1: 140 ± 3, -60 ± 3
N#C[B-](O)(O)C1=CC(=O)OC1=O → N#CC1(B(O)O)C=C([O-])OC1=O: 103 ± 4, 12 ± 4
C#CC1BCNC(O)=N1 → C#C[BH-]1C=[N+]=C(O)NC1: 55 ± 3, -13 ± 3
NNC([SiH3])=C=O → N[NH+]=C=C([O-])[SiH3]: 146 ± 2, 115 ± 2
CCC1(S)CCONC1 → CCC1(S)CC[NH+]([O-])C1: 251 ± 9, 62 ± 3
C=C([C@@H](C)Br)[C@](S)(CC)SC → C=C([SH+][C-](CC)SC)C(C)Br: 374 ± 9, 227 ± 3
COC(=O)C(=N)F → COC(=O)N[C]F: 301 ± 2, 123 ± 2